Isomers by computed energy, eV (gas phase, electronic energies; best shapes found; ±0.02 eV)

| isomer | energy |
|---|---|
| C=C/C(C)=N\C=O | 0.00 |
| CC1=CCC2ON12 | 1.77 |
| C[C@@]12O[C@H]3C[C@@H]1N32 | 1.95 |

---

| isomer | energy |
|---|---|
| C/N=N/C=C/NC | 0.00 |
| C/N=N/C=C/CN | 0.13 |
| C=NC/C=N\NC | 0.26 |
| CN/N=C\C1CN1 | 0.65 |
| C=[NH+][CH-]/C=N\NC | 1.06 |

---

| isomer | energy |
|---|---|
| C=CC(N)(Br)C#N | 0.00 |
| N#C[C@@]1(N)C[C@H]1Br | 0.23 |
| N#CC1([NH3+])C[C-]1Br | 3.02 |

---

| isomer | energy |
|---|---|
| C[SiH]1PCC(C)(C)N1CN | 0.00 |
| C=NC(C)(C)CP[SiH](C)N | 0.39 |
| CC(C)=CP[SiH](C)NCN | 0.44 |
| C=N[SiH](C)PCC(C)(C)N | 0.68 |
| C[SiH2]PCC(C)(C)/N=C\N | 1.12 |

---

| isomer | energy |
|---|---|
| CC/C(C)=[S+]/C | 0.00 |
| CC1CC[S+]1C | 0.10 |
| CC1C[S+](C)C1 | 0.16 |
| CCC1C[S+]1C | 0.27 |
| CCC1C[SH+]C1 | 0.58 |
| C=[S+]C(C)CC | 0.71 |

---

| isomer | energy |
|---|---|
| CNC(=O)OCCCl | 0.00 |
| CNC(=O)C(Cl)CO | 0.17 |
| CN[C@@]1(O)OC[C@H]1Cl | 1.41 |

---

| isomer | energy |
|---|---|
| [NH2+]=C1C=C(O)C(O)O1 | 0.00 |
| [NH2+]=C1CC(=O)C(O)O1 | 0.39 |
| [NH2+]=C1CC(O)(C=O)O1 | 1.09 |

---

| isomer | energy |
|---|---|
| CC1=CNC(C)C1 | 0.00 |
| C/C=C\C(C)C=N | 0.54 |
| C=CCC(C)C=N | 0.58 |
| C[C-]1CC(C)C=[NH+]1 | 1.41 |
| C=C(C)[CH-]/[NH+]=C/C | 1.81 |

---

| isomer | energy |
|---|---|
| CC(=O)OC1(Br)CCOC1 | 0.00 |
| C=CC(Br)(CO)OC(C)=O | 0.45 |
| C=C(O)OC1(Br)CCOC1 | 1.15 |

---

| isomer | energy |
|---|---|
| CC1C=CC(=O)S1 | 0.00 |
| C[C@@H]1S[C@@H]1C=C=O | 1.38 |
| CC(S)C=C=C=O | 2.06 |